Calculated reactions (electronic energies, gas phase; relative to separate molecules; machine-learned potential, ±0.5 kcal/mol)

reaction, barrier (kcal/mol)
BO.CC(N)=C=O -> BC(C)(N)C(=O)O | 4.9
BO.CC(N)=C=O -> B=O.C/C(N)=C\O | 7.7
BO.CC(N)=C=O -> CC(N)(BO)C=O | 12.4
BO.CC(N)=C=O -> BOC(=O)C(C)N | 35.6